Isomers, calculated energies in kcal/mol (gas phase, electronic energies; best shapes found; from a machine-learned potential, ±0.5 kcal/mol)

CC(Cl)CC(N)=S  0
CCC(Cl)C(N)=S  1
CCC(Cl)C(=N)S  14
CC/C(Cl)=C(/N)S  16
N[C@@]1(S)CC[C@H]1Cl  23

C[C@]12C[C@H]1CC(=O)[C@@H]2S  0
C[C@@H]1C[C@]1(C)[C@@H]1SC1=O  18
C[C@@H]1C[C@]1(C)C(S)=C=O  21